Calculated reactions, lowest barriers found (electronic energies, gas phase; products apart, ions in contact; machine-learned potential, ±3 kJ/mol)

{
  "reactant": "CC1OCCSCN1N",
  "reactions_kj_mol": [
    {
      "product": "C/C=[N+](\\[NH-])CSCCO",
      "barrier": 202,
      "reaction_energy": 91
    },
    {
      "product": "C=COCCSCNN",
      "barrier": 327,
      "reaction_energy": 83
    },
    {
      "product": "C=CSCN(N)C(C)O",
      "barrier": 334,
      "reaction_energy": 56
    },
    {
      "product": "CSCCOC(C)N=N",
      "barrier": 511,
      "reaction_energy": 47
    }
  ]
}

{
  "reactant": "CC[C@](C)(O[C@H](C)Cl)C(N)=S",
  "reactions_kj_mol": [
    {
      "product": "CC[C@](C)(O[C@H](C)Cl)C(=N)S",
      "barrier": 170,
      "reaction_energy": 58,
      "type": "[1,3] hydrogen shift"
    },
    {
      "product": "CC=O.CCC1(C)SC1=[NH2+].[Cl-]",
      "barrier": 179,
      "reaction_energy": 118
    },
    {
      "product": "CC(O)Cl.CCC1(C)SC1=N",
      "barrier": 195,
      "reaction_energy": 130
    },
    {
      "product": "CC(=O)Cl.CC/C(C)=C(\\N)S",
      "barrier": 219,
      "reaction_energy": 71
    }
  ]
}